[R]CN=C=N with phosphine (addition): computed barriers against R (gas phase, no zero-point energy; relative to separate molecules; lowest routes found; from a machine-learned potential, ±0.5 kcal/mol)

R = carboxy: N=C=NCC(=O)O.P → N/C(P)=N/CC(=O)O

| R | barrier (kcal/mol) | reaction energy (kcal/mol) |
|---|---|---|
| H | 44 | -21 |
| hydroxymethyl | 46 | -22 |
| 2-oxopropyl | 48 | -20 |
| methyl | 48 | -21 |
| methoxy | 50 | -20 |
| propynyl | 51 | -21 |
| trifluoromethyl | 52 | -23 |
| carboxy | 53 | -21 |